Computed reactions and barriers (electronic energies, gas phase; reactants and products apart; ±0.5 kcal/mol)

C1C[C:3](=[S:2])CO1.CON(CS)[SH:1]>>CON(CS)[S:1][C:3]1([SH:2])CCOC1
broken S1-H4; formed S1-C3, H4-S2
ΔE -16.8 kcal/mol   barrier 27.0 kcal/mol

---

C[Si@:1]1(N)[CH2:2]C[C@H:3]1[Cl:4]>>C[Si:1](N)([CH:3]1C[CH2:2]1)[Cl:4]
broken Si1-C2, C3-Cl4; formed Si1-Cl4, C2-C3
ΔE -29.8 kcal/mol   barrier 52.3 kcal/mol

C[Si@:1]1(N)[CH2:2][CH2:3][C@H:4]1Cl>>C/[Si:1](N)=[CH:4]/Cl.[CH2:2]=[CH2:3]
broken Si1-C2, C3-C4
ΔE 55.1 kcal/mol   barrier 71.3 kcal/mol

C[Si@@:1]1([NH2:2])[C@H](Cl)C[CH2:3]1>>C[Si:1](C(Cl)C[CH3:3])=[NH:2]
broken Si1-C3, N2-H4; formed C3-H4
ΔE 27.3 kcal/mol   barrier 73.9 kcal/mol

N[Si@@:2]1([CH3:1])CC[C@H:3]1Cl>>N[Si:2](CC[CH2:3]Cl)=[CH2:1]
broken C1-H4, Si2-C3; formed C3-H4
ΔE 28.7 kcal/mol   barrier 78.0 kcal/mol

---

C1PN1C(=[CH2:3])[NH2:4].FCCO[CH:2]=[CH2:1]>>FCCO[CH:2]([CH3:1])[CH2:3]C(N1CP1)=[NH:4]
broken N4-H5; formed C1-H5, C2-C3
ΔE -29.4 kcal/mol   barrier 30.5 kcal/mol

C=C(N)N1C[PH:3]1.FCCO[CH:2]=[CH2:1]>>C=C(N)N1C[P:3]1[CH2:1][CH2:2]OCCF
broken P3-H4; formed C1-P3, C2-H4
ΔE -21.5 kcal/mol   barrier 62.2 kcal/mol